Isomers, calculated energies in kcal/mol (gas phase, electronic energies; best shapes found; ±0.5 kcal/mol)

isomer,energy
C=C(C=S)C(F)=S,0.0
C=CC(=S)C(F)=S,0.7
FC(=S)C1CC1=S,14.7
FC(=S)[C@@]12C[C@@H]1S2,20.9